Calculated start, saddle point and product (electronic energies, gas phase; machine-learned potential, ±2 kJ/mol)

C=C(N)N(S)CBr → Br.C=C(N)[N+](=C)[S-] (loss of hydrogen bromide)

Reactant (Å):
C 0.64 1.04 -1.13
C -0.36 0.70 -0.31
N -1.60 1.32 -0.30
N -0.21 -0.25 0.74
S -1.45 -1.37 1.03
C 1.09 -0.67 1.10
Br 1.86 -2.08 -0.10
H 1.59 0.53 -1.12
H 0.50 1.85 -1.83
H -1.85 1.70 -1.21
H -2.34 0.74 0.06
H -1.20 -2.21 0.01
H 1.79 0.15 1.05
H 1.07 -1.16 2.07

Transition state (Å), 82 kJ/mol above it:
C 0.53 1.00 -1.24
C -0.40 0.81 -0.31
N -1.57 1.52 -0.10
N -0.21 -0.22 0.68
S -1.38 -1.49 0.77
C 0.94 -0.40 1.25
Br 1.46 -2.77 -0.28
H 1.39 0.36 -1.30
H 0.39 1.77 -1.99
H -1.87 2.03 -0.92
H -2.32 0.94 0.26
H -0.20 -2.36 0.22
H 1.73 0.31 1.06
H 1.04 -1.20 1.96

Product (Å), at +66 kJ/mol:
C 0.54 1.05 -1.22
C -0.41 0.82 -0.30
N -1.59 1.51 -0.10
N -0.22 -0.23 0.67
S -1.45 -1.41 0.81
C 0.89 -0.26 1.34
Br 1.41 -3.12 -0.47
H 1.41 0.42 -1.25
H 0.41 1.82 -1.95
H -1.90 2.02 -0.91
H -2.32 0.90 0.25
H 0.10 -2.66 -0.02
H 1.61 0.53 1.19
H 1.05 -1.08 2.02

Bond lengths, start to saddle to product (Å; atoms in order): S5–H12 1.35, 1.57, 2.15; C6–Br7 2.00, 2.87, 3.42; Br7–H12 3.07, 1.78, 1.46